Isomers, calculated energies in kJ/mol (gas phase, no zero-point energy; best shapes found; from a machine-learned potential, ±2 kJ/mol)

CC(F)(Cl)OC(=O)F < FC1(F)COC(Cl)O1 < F[C@H]1OC[C@](F)(Cl)O1 < F[C@H]1O[C@H](Cl)[C@H](F)O1 < O=COC(F)(Cl)CF
0, 48, 55, 62, 67

C/C=C(/C)SC(C)CC < C=C(C)CSC(C)CC < CCC(C)SC1(C)CC1
0, 8, 34